Loss of isocyanic acid: 6 computed examples (gas phase, electronic energies; products apart; closed-shell steps only; ±0.5 kcal/mol)

reaction energy in kcal/mol
C#CC(C)/N=C(/C)C(N)=O | C#CC(C)/N=C/C.N=C=O | 14
N#COC(=N)S | N#CS.N=C=O | -18
CC(F)(C=O)C(=N)O | CC(F)C=O.N=C=O | 3
CC1(OC#N)CS1 | C=C1CS1.N=C=O | 1
CC1(OC#N)CS1 | CC1=CS1.N=C=O | 20
CC(F)(C=O)C(=N)O | C/C(F)=C\O.N=C=O | 13